Lowest calculated barriers found (gas phase, no zero-point energy; reactants and products apart; closed-shell steps only; machine-learned potential)

**CCC1CCNSC1**
1. CCC(C=S)CCN; ΔE +9.4 ± 0.6 kcal/mol, barrier 65.5 ± 0.6 kcal/mol
2. C=CC(CC)CSN; ΔE +15.5 ± 0.6 kcal/mol, barrier 78.7 ± 0.6 kcal/mol
3. C=NSCC(C)CC; ΔE +13.9 ± 0.6 kcal/mol, barrier 105.0 ± 0.6 kcal/mol

---

**C#CC(O)SC.CSC1CC1**
1. C=C(C(O)SC)C1(SC)CC1; ΔE -45.5 ± 0.8 kcal/mol, barrier 72.5 ± 2.1 kcal/mol

---

**C/C(=C\N)CNC(=O)O**
1. C/C(=C\N)CN.O=C=O; ΔE +6.3 ± 0.6 kcal/mol, barrier 44.6 ± 0.6 kcal/mol
2. C=C(C)C(N)OC(=N)O; ΔE +22.1 ± 0.6 kcal/mol, barrier 45.1 ± 0.6 kcal/mol
3. C[C@@H]1CNC(=O)O[C@@H]1N; ΔE -5.3 ± 0.6 kcal/mol, barrier 53.8 ± 0.6 kcal/mol
4. C/C(=C\N)CN=C=O.O; ΔE +23.4 ± 0.6 kcal/mol, barrier 59.3 ± 0.6 kcal/mol
5. C/C=C\N.C=NC(=O)O; ΔE +36.1 ± 0.6 kcal/mol, barrier 68.1 ± 0.6 kcal/mol
6. CC1(CN)CN=C(O)O1; ΔE +11.0 ± 0.6 kcal/mol, barrier 78.8 ± 0.6 kcal/mol
7. C=C1CN[C@@H](O)O[C@@H]1N; ΔE +30.6 ± 0.6 kcal/mol, barrier 84.2 ± 0.7 kcal/mol

---

**C=CSNC(N)S**
1. C=CSNC([NH3+])[S-]; ΔE +14.7 ± 0.5 kcal/mol, barrier 28.3 ± 0.5 kcal/mol
2. C=CSNC=N.S; ΔE +9.1 ± 0.5 kcal/mol, barrier 30.5 ± 0.5 kcal/mol
3. CC=S.N=C(N)S; ΔE -4.4 ± 0.5 kcal/mol, barrier 38.9 ± 0.5 kcal/mol